Loss of carbon monoxide, calculated barrier and reaction energy (gas phase, no zero-point energy; products apart; closed-shell steps only; from a machine-learned potential)

barrier, reaction energy in kcal/mol
COC1C=C1[C]O | C#CCOC.[C-]#[O+] | 32.5 ± 0.3 | -63.0 ± 0.3
C#CC1(C=O)CCCO1 | C=C=C1CCCO1.[C-]#[O+] | 42.0 ± 0.4 | -3.1 ± 0.4
O=C=C1OCC[C@@H]1[C@@H](O)CF | FC[C@@H]1O[C@@H]2OCC[C@@H]21.[C-]#[O+] | 55.1 ± 0.8 | -10.2 ± 0.8
N#CCCCC(=O)C=O | N#CCCC[C]O.[C-]#[O+] | 64.0 ± 0.6 | 54.9 ± 0.6
CC(F)C(=O)Br | CC(F)Br.[C-]#[O+] | 67.3 ± 0.5 | 7.2 ± 0.4
C=CNC(=C=O)CC | C=C/N=C/CC.[C-]#[O+] | 67.7 ± 0.6 | -9.9 ± 0.6
C[C@@H]1CC[C@@H]1OC=O | C[C@@H]1CC[C@@H]1O.[C-]#[O+] | 72.8 ± 0.3 | 13.4 ± 0.3
CC[SiH](C#CC=O)CC | C#C[SiH](CC)CC.[C-]#[O+] | 80.2 ± 0.6 | -0.5 ± 0.6
CCC1(C=O)CNCO1 | CCC1CNCO1.[C-]#[O+] | 83.4 ± 0.6 | 1.8 ± 0.6
O=C(F)CC1CCC[SiH2]1 | FCC1CCC[SiH2]1.[C-]#[O+] | 89.2 ± 0.6 | 20.4 ± 0.6